Addition, calculated barrier and reaction energy (gas phase, electronic energies; relative to separate molecules; closed-shell steps only)

(barrier, reaction energy; kJ/mol)
C#CC(=O)C=S.C=C1CCPO1>>C#CC(=O)CSCC1=CCPO1  33 ± 4  -120 ± 4
CC1C(S)=C1Cl.N=CC(=O)ON>>C[C@H]1C(=[SH+])[C@]1(Cl)N/C=C(\[O-])ON  79 ± 4  15 ± 9
CC(C#N)CS.OCC=S>>C[C@H](C#N)CS[C@@H](S)CO  80 ± 3  -86 ± 3
FC(=S)N1C=C1.O=C1C=NC1Cl>>O=C1C(Cl)=N[C@H]1[C@H]1CN1C(F)=S  88 ± 4  -303 ± 4
BrC1C=CP1.C/C(F)=C(/O)P>>C[C@](F)(C(O)=P)[C@H]1C[C@@H](Br)P1  112 ± 3  -133 ± 3
C#C/C(S)=C/O.S=CC#CCl>>C#C/C(=C/O)SSC=C=CCl  117 ± 3  -138 ± 3
BCOCN=C.CC1CC(Br)=N1>>BCO/C=N/CN1[C@H](C)C[C@H]1Br  127 ± 4  -138 ± 4
C=C1SC(C)S1.N/C(S)=N\O>>C[C@@H]1S[C@](C)([C@](N)(S)N=O)S1  133 ± 3  5 ± 3
CNN(C)C=S.S/C=C1/C[SiH2]1>>CNN(C)CSC1(C=S)C[SiH2]1  135 ± 3  -62 ± 3
COC1CCP1.O=C=C1CC1F>>CO[C@H]1CCP1[C@@]1(C=O)C[C@H]1F  140 ± 4  -156 ± 4
FC(=S)N1C=C1.O=C1C=NC1Cl>>O=C1C(Cl)=N[C@H]1S[C@@H](F)N1C=C1  143 ± 4  -65 ± 4
CC(C=N)C=N.NN[C]C1=CC1>>C[C@H](C=N)[C@@H](N)NN[C]C1=CC1  150 ± 4  -75 ± 4
CC1=CP1CO.ClCC1C=N1>>CC1=CP1CO[C@H]1N[C@@H]1CCl  151 ± 3  -108 ± 3
CC1=C(C=S)C1.O=C1C[C@H]2S[C@@H]12>>C[C@@]1(O[C@@H]2C[C@H]3S[C@@H]23)CC1=C=S  170 ± 4  -54 ± 4
C/N=N/C1=CC1.CP1C=NC1Cl>>CN/N=C1/C[C@H]1CP1C=N[C@@H]1Cl  172 ± 4  -167 ± 4
C=CC(O)PS.CC(=N)C(Cl)Cl>>CC(N[C@H](C)[C@@H](O)PS)=C(Cl)Cl  175 ± 4  -79 ± 4
CC([SiH3])(P)S.N/C=N\C=O>>CC([SiH3])(S)PO/C=N\CN  177 ± 3  -20 ± 3
C/C(CN)=N\O.C=C1COOC1>>C/C(=C\N)N(O)CC1COOC1  188 ± 4  -46 ± 4
C=CC(O)PS.CC(=N)C(Cl)Cl>>C=C(NCCC(O)PS)C(Cl)Cl  191 ± 4  -60 ± 4
C#CC(O)CS.CC1CPC1>>CC1CP(/C=C\C(O)CS)C1  217 ± 3  -174 ± 3
C=C(O)BOC.N/N=N/C(O)F>>COBC(O)CN(N)/N=C(\O)F  218 ± 4  -27 ± 4
CC(O)N=C=N.S=CCN1CC1>>CC(O)N=C=NSCCN1CC1  219 ± 4  -47 ± 4
C=C=C(S)C=C.CC(F)(Cl)CS>>C=C(CC(F)(Cl)CS)/C(S)=C\C  234 ± 4  -148 ± 4
CCP/C=C\N.N#C[C@H]1O[C@@H]1F>>CCP[C@H](CN)N=C=C1O[C@@H]1F  241 ± 4  111 ± 4
C#C/N=C/SC.Oc1ncco1>>CSCN=C=COc1ncco1  308 ± 4  -35 ± 4